Calculated reactions, lowest barriers found (gas phase, no zero-point energy; products apart; closed-shell steps only; ±2 kJ/mol)

Start: CN1CCCN(CN)O1
  C=N.CN1CCCNO1   barrier 256 kJ/mol; reaction energy 93 kJ/mol


Start: CCP(C)O/C=C/N
  C=PCC.NCC=O   barrier 219 kJ/mol; reaction energy 125 kJ/mol
  C/C=P\C.NCC=O   barrier 222 kJ/mol; reaction energy 115 kJ/mol
  C=C.CPO/C=C/N   barrier 258 kJ/mol; reaction energy 140 kJ/mol  (loss of ethylene)
  CCP(C)OCC=N   barrier 272 kJ/mol; reaction energy -12 kJ/mol  ([1,3] hydrogen shift)